Calculated reaction energies (gas phase, no zero-point energy; relative to separate molecules; products apart, ions in contact; closed-shell steps only; from a machine-learned potential)

product, reaction energy (kcal/mol)

# C=C1CCCPC1
C=C(C)CCC=P	23.6 ± 0.5
CC12CCCP1C2	-0.1 ± 0.5
C1CP[C@H]2C[C@H]2C1	11.5 ± 0.5
C[C@]12CPC[C@H]1C2	9.6 ± 0.5


# N#CC1(C=O)CCCP1
N#CC1=COPCCC1	0.9 ± 0.6
C=O.N#CC1=PCCC1	24.2 ± 0.6
N=C=C(C=O)CCC=P	38.9 ± 0.6
N=C1P2CCCC12C=O	20.9 ± 0.7
C=PC(C#N)(C=O)CC	18.5 ± 0.6
[C-]#[N+]P1CCCC1C=O	6.1 ± 0.6


# OCCC1CCO1
C=CCCO.C=O	13.2 ± 0.3
OC/C=C/CCO	-6.3 ± 0.3
OC/C=C\CCO	-5.8 ± 0.3
C=C.O=CCCO	6.5 ± 0.3
OC1CCOCC1	-20.8 ± 0.3
C=CC1CCO1.O	14.7 ± 0.3
C=O.CC1CCO1	20.3 ± 0.3


# C#CC(O)(CC(F)F)OC
C#CC(=O)CC(F)F.CO	10.0 ± 0.7
C=C=C(O)CC(F)F.C=O	12.3 ± 0.7
C#C.COC(=O)CC(F)F	-4.8 ± 0.7
C=C(F)F.C=C=C(O)OC	28.7 ± 0.7
COC(=C=CO)CC(F)F	-3.6 ± 0.7


# C=C(C)C(O)(CC(=O)O)OC
C=C(C)C(=O)OC.C=C(O)O	24.6 ± 0.4
C=O.CC(C)=C(O)CC(=O)O	16.0 ± 0.4
C=C(C)/C(O)=C\C(=O)O.CO	21.9 ± 0.4
C=C(C)C(C)(O)OC.O=C=O	-3.0 ± 0.4


# CC1(C)CC(C=O)SS1
C=C(C)CC(C=O)SS	18.3 ± 0.6
CC(C)(S)CC(=S)C=O	18.1 ± 0.6
CC(C)(CC=C=O)SS	15.2 ± 0.6
CC(C)=CC(C=O)SS	17.9 ± 0.6
CC1(C)C/C(=C\O)SS1	7.7 ± 0.6
C[C@]12C[C@@H](O)[C@H](C1)SS2	-4.5 ± 0.6


# CNC(O)N(C)N=C=O
CN/C=[N+](C)\N=C(\[O-])O	-9.4 ± 0.6
CNC=O.CNN=C=O	1.3 ± 0.7
CN.CN(C=O)N=C=O	0.5 ± 0.7
C=NC(O)NC.N#CO	12.7 ± 0.6
CN/C(O)=[NH+]/C.N#C[O-]	-26.1 ± 0.6


# BrC1CNNC1.CC(=O)C(=O)Cl
CC(=O)[C@](O)(Cl)N1C[C@H](Br)CN1	-18.4 ± 0.8
C[C@](O)(C(=O)Cl)N1C[C@H](Br)CN1	-16.4 ± 0.8